Calculated reaction path (electronic energies, gas phase; machine-learned potential, ±1.6 kJ/mol)

CCCCC#COC → C=C=COC.C=CC (loss of propene)

20
reactant, positions in Å
C 1.02 -2.46 0.52
C 1.51 -1.41 -0.46
C 1.93 -0.11 0.21
C 0.81 0.57 1.01
C -0.36 0.87 0.18
C -1.31 1.08 -0.54
O -2.33 1.30 -1.32
C -3.28 2.21 -0.75
H 0.82 -3.41 0.01
H 0.09 -2.15 1.00
H 1.76 -2.65 1.29
H 2.37 -1.80 -1.02
H 0.73 -1.19 -1.20
H 2.76 -0.30 0.89
H 2.29 0.59 -0.54
H 1.19 1.49 1.45
H 0.51 -0.07 1.84
H -2.81 3.18 -0.58
H -3.66 1.81 0.19
H -4.08 2.30 -1.48

20
transition state, 221 kJ/mol above the reactant
C 0.84 -2.34 0.29
C 1.44 -1.13 -0.34
C 1.93 -0.05 0.45
C 0.74 1.05 1.23
C -0.39 1.25 0.42
C -0.80 0.57 -0.62
O -1.91 0.58 -1.38
C -2.91 1.47 -0.91
H 0.21 -2.89 -0.40
H 0.22 -2.07 1.15
H 1.61 -3.03 0.65
H 1.65 -1.15 -1.40
H -0.04 -0.22 -0.92
H 2.37 -0.37 1.39
H 2.57 0.63 -0.09
H 1.38 1.92 1.38
H 0.52 0.57 2.18
H -2.52 2.48 -0.87
H -3.23 1.17 0.09
H -3.74 1.40 -1.60

20
product, 61 kJ/mol relative to the reactant
C 1.03 -2.42 -0.18
C 2.15 -1.65 -0.81
C 2.63 -0.50 -0.36
C -0.09 1.74 1.84
C -0.48 1.25 0.69
C -0.80 0.73 -0.47
O -2.04 0.71 -1.04
C -3.05 1.33 -0.25
H 0.19 -2.52 -0.87
H 0.67 -1.91 0.72
H 1.35 -3.42 0.09
H 2.58 -2.08 -1.71
H -0.06 0.26 -1.10
H 2.21 -0.03 0.53
H 3.44 0.01 -0.85
H 0.26 2.77 1.92
H -0.10 1.14 2.74
H -2.81 2.38 -0.10
H -3.14 0.84 0.72
H -3.97 1.23 -0.81

Bond lengths, start to saddle to product (Å; atoms in order): C2-H13 1.09, 1.83, 2.93; C3-C4 1.53, 1.80, 4.15; C6-H13 3.12, 1.14, 1.08


CCC(C)(O)C#COCO → C=O.CCC(C)(O)C=C=O (loss of formaldehyde)

22
reactant, positions in Å
C -2.90 -0.75 1.23
C -1.78 -0.82 0.20
C -0.64 0.17 0.46
C 0.00 -0.04 1.82
O -1.13 1.51 0.47
C 0.36 0.01 -0.61
C 1.12 -0.14 -1.54
O 1.97 -0.27 -2.52
C 3.30 0.15 -2.14
O 3.36 1.50 -1.87
H -2.57 -1.08 2.21
H -3.28 0.27 1.32
H -3.73 -1.40 0.93
H -1.36 -1.82 0.16
H -2.18 -0.60 -0.80
H 0.35 -1.06 1.92
H 0.85 0.64 1.93
H -0.72 0.18 2.60
H -1.33 1.76 -0.43
H 3.91 -0.04 -3.02
H 3.60 -0.46 -1.29
H 2.92 1.66 -1.03

22
transition state, 99 kJ/mol above the reactant
C -2.73 -0.53 1.27
C -1.66 -0.68 0.21
C -0.49 0.30 0.37
C 0.17 0.20 1.74
O -0.96 1.65 0.28
C 0.50 0.04 -0.70
C 0.94 -0.61 -1.68
O 1.73 -0.96 -2.56
C 3.28 0.07 -1.98
O 2.82 1.05 -1.32
H -2.38 -0.84 2.25
H -3.06 0.51 1.34
H -3.60 -1.14 1.02
H -1.26 -1.70 0.21
H -2.08 -0.52 -0.78
H 0.48 -0.83 1.93
H 1.04 0.85 1.78
H -0.53 0.51 2.51
H -1.19 1.82 -0.63
H 3.62 0.26 -2.99
H 3.67 -0.80 -1.46
H 1.81 0.71 -0.83

22
product, -80 kJ/mol relative to the reactant
C -2.66 -0.82 1.22
C -1.44 -0.74 0.32
C -0.51 0.43 0.64
C -0.01 0.39 2.07
O -1.21 1.67 0.52
C 0.67 0.44 -0.31
C 0.84 -0.45 -1.27
O 0.95 -1.26 -2.09
C 3.67 0.08 -2.95
O 3.23 0.80 -2.08
H -2.39 -1.11 2.23
H -3.17 0.14 1.26
H -3.37 -1.56 0.84
H -0.88 -1.67 0.37
H -1.76 -0.63 -0.72
H 0.47 -0.56 2.28
H 0.70 1.19 2.24
H -0.85 0.53 2.76
H -1.35 1.83 -0.41
H 4.63 0.30 -3.44
H 3.13 -0.82 -3.27
H 1.44 1.20 -0.22

Changing bonds at start, saddle and product (Å; atoms numbered as listed): O8-C9 1.44, 1.95, 3.15; O10-H22 0.96, 1.17, 2.61; C6-H22 3.07, 1.48, 1.08